Calculated reaction energies (gas phase, electronic energies; products apart; closed-shell steps only; machine-learned potential, ±0.6 kcal/mol)

From CCCN(C)SCN
1. CCCNC.NC=S; energy change -3 kcal/mol
2. C=N.CCCN(C)S; energy change 23 kcal/mol
3. C=CC.CNSCN; energy change 18 kcal/mol

From C/C=C(/ON)OCO
1. C=O.CCC(=O)ON; energy change -12 kcal/mol

From CC(=C=O)C1C[SiH2]1
1. CC1=CC[SiH2]C1=O; energy change -36 kcal/mol
2. C[C@@H]1[C]O[Si@H]2C[C@@H]12; energy change 16 kcal/mol
3. CC1=C(O)[Si@@H]2C[C@H]12; energy change 9 kcal/mol
4. C1=C[SiH2]1.CC#CO; energy change 58 kcal/mol

From CC(ON)C1(O)CCC1
1. CC=O.N.O=C1CCC1; energy change -20 kcal/mol
2. CCCC(=O)C(C)ON; energy change -15 kcal/mol
3. CCON.O=C1CCC1; energy change 13 kcal/mol

From CN(C)C(=O)C1=C(Cl)CS1
1. C=C(Cl)C(=S)C(=O)N(C)C; energy change -2 kcal/mol
2. C=S.CN(C)C(=O)C#CCl; energy change 50 kcal/mol

From C=CC(CC)(CN)OCC
1. C/C=C(\CC)CN.CC=O; energy change 4 kcal/mol